Computed reactant, transition state and product (electronic energies, gas phase; machine-learned potential, ±0.6 kcal/mol)

C=C(N)[C@@H]1CN[C@@H](Cl)S1 → C=C(N)C1CN=CS1.Cl (loss of hydrogen chloride)

Start (Å)
C 2.7 -0.6 -0.0
C 1.4 -0.5 -0.3
N 0.7 -1.1 -1.4
C 0.5 0.5 0.5
C -0.7 -0.2 1.1
N -1.8 -0.1 0.0
C -1.9 1.2 -0.4
Cl -2.9 2.3 0.7
S -0.2 1.8 -0.6
H 3.1 -0.0 0.7
H 3.3 -1.3 -0.6
H -0.3 -1.2 -1.3
H 1.2 -2.0 -1.7
H 1.1 0.9 1.2
H -0.5 -1.2 1.3
H -1.0 0.4 2.0
H -2.7 -0.5 0.3
H -2.4 1.3 -1.4

Saddle point (Å), 16.7 kcal/mol above the start
C 2.7 -0.6 -0.1
C 1.4 -0.5 -0.3
N 0.8 -1.2 -1.4
C 0.5 0.5 0.4
C -0.7 -0.2 1.1
N -1.8 0.0 0.1
C -1.6 1.1 -0.6
Cl -3.7 1.9 1.0
S -0.1 1.8 -0.6
H 3.2 0.0 0.7
H 3.3 -1.3 -0.6
H -0.2 -1.4 -1.2
H 1.3 -1.9 -1.8
H 1.2 0.9 1.2
H -0.6 -1.2 1.3
H -1.0 0.4 1.9
H -2.7 -0.1 0.4
H -2.5 1.5 -1.2

Product (Å), 0.0 kcal/mol from the start
C 2.7 -0.8 -0.1
C 1.4 -0.5 -0.3
N 0.6 -1.2 -1.2
C 0.8 0.7 0.4
C -0.5 0.3 1.1
N -1.7 0.6 0.3
C -1.4 1.4 -0.6
Cl -4.5 -0.7 0.4
S 0.3 2.0 -0.8
H 3.3 -0.2 0.5
H 3.2 -1.6 -0.6
H -0.4 -1.2 -1.0
H 0.9 -2.0 -1.5
H 1.5 1.1 1.1
H -0.5 -0.7 1.4
H -0.6 0.9 2.0
H -3.3 -0.1 0.4
H -2.1 1.8 -1.3

Changing bonds at start, saddle and product (Å; atoms numbered as listed): N6-H17 1.01, 1.03, 1.78; C7-Cl8 1.85, 2.73, 3.91; Cl8-H17 2.77, 2.32, 1.32


Fc1ccc(CCC2CC2)cc1 → C/C=C/CCc1ccc(F)cc1

Start (Å)
C -0.1 0.2 0.9
C -0.5 -1.1 0.1
C 0.9 0.9 0.2
C 0.6 2.1 -0.6
C 1.6 2.8 -1.2
C 2.9 2.3 -1.2
F 3.9 3.0 -1.8
C 3.3 1.2 -0.4
C 2.3 0.5 0.3
C -1.7 -1.8 0.8
C -2.5 -2.7 -0.0
C -3.1 -1.4 0.5
H 0.2 -0.1 1.9
H -1.0 0.8 1.0
H 0.3 -1.8 0.1
H -0.8 -0.8 -0.9
H -0.4 2.4 -0.6
H 1.4 3.6 -1.8
H 4.3 0.9 -0.4
H 2.5 -0.3 0.9
H -1.5 -2.2 1.8
H -2.3 -2.8 -1.1
H -2.9 -3.6 0.4
H -3.8 -1.4 1.3
H -3.2 -0.6 -0.2

Saddle point (Å), 70.8 kcal/mol above the start
C 0.0 0.1 0.8
C -0.5 -0.8 -0.3
C 1.1 1.0 0.3
C 0.7 2.2 -0.4
C 1.7 3.0 -0.9
C 3.0 2.7 -0.7
F 4.0 3.5 -1.2
C 3.4 1.6 -0.0
C 2.4 0.7 0.5
C -1.4 -1.9 0.2
C -3.6 -3.3 0.1
C -2.7 -2.1 -0.1
H 0.5 -0.5 1.6
H -0.8 0.6 1.3
H 0.4 -1.3 -0.8
H -1.0 -0.2 -1.0
H -0.3 2.4 -0.5
H 1.4 3.9 -1.5
H 4.5 1.4 0.1
H 2.7 -0.1 1.1
H -1.0 -2.6 1.0
H -3.3 -4.0 0.8
H -4.7 -3.1 -0.2
H -3.3 -1.8 0.8
H -3.1 -1.4 -0.9

Product (Å), -7.7 kcal/mol from the start
C 0.2 0.0 0.8
C -0.5 -0.8 -0.3
C 1.2 0.9 0.2
C 0.8 2.1 -0.4
C 1.8 3.0 -1.0
C 3.1 2.6 -0.9
F 4.0 3.5 -1.4
C 3.5 1.5 -0.2
C 2.6 0.7 0.3
C -1.5 -1.8 0.3
C -3.8 -2.8 0.6
C -2.8 -1.8 -0.0
H 0.6 -0.6 1.5
H -0.6 0.6 1.3
H 0.3 -1.4 -0.8
H -1.0 -0.2 -1.0
H -0.2 2.4 -0.5
H 1.5 3.9 -1.5
H 4.6 1.3 -0.1
H 2.9 -0.2 0.9
H -1.1 -2.6 1.0
H -3.3 -3.5 1.2
H -4.3 -3.3 -0.2
H -4.6 -2.2 1.1
H -3.2 -1.1 -0.7

Bond lengths, start to saddle to product (Å; atoms in order): C10-C11 1.50, 2.60, 2.51; C12-H24 1.08, 1.16, 2.14; C11-H24 2.23, 1.67, 1.09


C=NN(C#CC)CC → C#N.CC=C=NCC (loss of hydrogen cyanide)

Start (Å)
C 1.2 -1.8 -1.2
N 0.1 -1.9 -0.7
N -0.6 -0.7 -0.5
C 0.1 0.5 -0.5
C 0.7 1.5 -0.6
C 1.4 2.8 -0.7
C -1.7 -0.8 0.5
C -1.3 -0.9 1.9
H 1.8 -0.9 -1.4
H 1.7 -2.8 -1.4
H 2.2 2.7 -1.4
H 1.8 3.1 0.3
H 0.7 3.6 -1.1
H -2.4 0.1 0.3
H -2.2 -1.7 0.2
H -0.7 0.0 2.2
H -2.2 -0.9 2.6
H -0.7 -1.7 2.1

Saddle point (Å), 32.8 kcal/mol above the start
C 1.1 -1.6 -0.8
N -0.0 -1.9 -0.8
N -1.1 -0.3 -0.7
C -0.3 0.7 -0.6
C 0.9 1.1 -0.6
C 1.9 2.1 -0.8
C -2.0 -0.6 0.4
C -1.4 -0.6 1.8
H 1.4 -0.3 -0.7
H 2.0 -2.2 -0.9
H 2.6 1.8 -1.6
H 2.4 2.4 0.1
H 1.4 3.0 -1.2
H -2.9 0.0 0.3
H -2.4 -1.6 0.2
H -1.0 0.4 2.0
H -2.1 -0.9 2.5
H -0.5 -1.3 1.8

Product (Å), -26.8 kcal/mol from the start
C -0.3 -3.2 -1.2
N -0.4 -4.0 -0.4
N -0.6 -0.1 -0.9
C 0.5 0.3 -0.6
C 1.6 0.8 -0.3
C 1.9 2.3 -0.4
C -1.7 -0.4 0.2
C -1.3 -0.1 1.6
H 2.4 0.2 -0.1
H -0.2 -2.4 -1.9
H 2.7 2.5 -1.2
H 2.3 2.7 0.5
H 1.0 2.9 -0.7
H -2.5 0.3 -0.1
H -2.0 -1.4 0.0
H -1.0 0.9 1.7
H -2.1 -0.3 2.3
H -0.4 -0.7 1.9

Changing bonds at start, saddle and product (Å; atoms numbered as listed): C1-H9 1.09, 1.25, 4.46; N2-N3 1.38, 1.98, 3.87; C5-H9 2.78, 1.49, 1.08